[1,3] hydrogen shift: 10 computed examples (gas phase, electronic energies; closed-shell steps only; machine-learned potential, ±0.7 kcal/mol)

barrier in kcal/mol
NOCCOC(O)(S)N(O)[SiH3] → NOCCOC(O)([S-])[NH+](O)[SiH3]: 28
BPC1(/N=C/OC)CSN1C → [BH2-]=PC1(/[NH+]=C/OC)CSN1C: 34
CC/C=C(\N)C(=C=O)CS → CC/C=C(\N)C(C#[O+])C[S-]: 45
C=C=CN/C=C/C → C=C/C=N/C=C/C: 49
C[Si](C)(C)CP(C)(C)=O → C[Si](C)(C)C=P(C)(C)O: 54
C=C(O)/C(=N\N)C(O)F → CC(=O)/C(=N\N)C(O)F: 56
C[C@]1(/C(S)=C\O)C[C@H]1Cl → C[C@]1(C(=S)CO)C[C@H]1Cl: 59
CC(O)C/C(O)=C\N → C[C@H](O)C[C@H](O)C=N: 68
C=C(C)[C@H](C=N)C[C@H](C)O → C=C(C)/C(=C\N)CC(C)O: 70
CCC(=O)C(N)=S → C/C=C(\O)C(N)=S: 76